Calculated barriers (gas phase, no zero-point energy; closed-shell steps only; from a machine-learned potential)

reaction, barrier (kcal/mol)
C=C(C)CC(=O)OC(=O)CC(F)F>>C=C1COC(CC(F)F)OC(=O)C1,65 ± 1
C=C(C)CC(=O)OC(=O)CC(F)F>>C=C(C)CC(=O)OC(=O)/C=C/F.F,66 ± 1
C=C(C)CC(=O)OC(=O)CC(F)F>>C=C(C)CC(=O)O/C(O)=C\C(F)F,74 ± 1
C=C(C)CC(=O)OC(=O)CC(F)F>>CC1=CC(OC(=O)CC(F)F)OC1,75 ± 2
C=C(C)CC(=O)OC(=O)CC(F)F>>C=C(C)CC(=O)O/C(O)=C/C(F)F,75 ± 1
C=C(C)CC(=O)OC(=O)CC(F)F>>C#CC.C=C(O)OC(=O)CC(F)F,81 ± 1